Computed reactions and barriers (electronic energies, gas phase; products apart; closed-shell steps only)

C=C(C(N=O)=[O:2])[OH:1] → C=C(C(=[N+]=O)[OH:2])[O-:1] ([1,4] hydrogen shift): broken O1–H3; formed O2–H3; Ea = 126 ± 9 kJ/mol, reaction energy +122 ± 9 kJ/mol

N(C(C(=[CH2:1])[OH:2])=[O:3])=[O:4] → N1=C([OH:3])C(=[O:2])[CH2:1][O:4]1 (rearrangement): broken O2–H5; formed C1–O4, O3–H5; Ea = 137 ± 9 kJ/mol, reaction energy -111 ± 9 kJ/mol

C=[C:1]([OH:2])[C:3](=O)N=[O:4] → C=[C:1]=[O:2].O=[C:3]=N[OH:4] (loss of ketene): broken C1–C3, O2–H5; formed O4–H5; Ea = 193 ± 9 kJ/mol, reaction energy +17 ± 9 kJ/mol

CC[N:1]1[CH2:2][CH2:3][C:4]1(C)C → CC[N:1]=[CH2:2].C[C:4](C)=[CH2:3] (retro-[2+2] cycloaddition): broken N1–C4, C2–C3; Ea = 259 ± 9 kJ/mol, reaction energy +63 ± 2 kJ/mol

CC1(C)CC[N:3]1[CH2:2][CH3:1] → CC1(C)CC[NH:3]1.[CH2:1]=[CH2:2] (loss of ethylene): broken C1–H4, C2–N3; formed N3–H4; Ea = 295 ± 2 kJ/mol, reaction energy +99 ± 2 kJ/mol

NN[C@:1]12C[C@H:2]1[CH2:3]2 → NN[C:1]C[CH:2]=[CH2:3] (rearrangement): broken C1–C2, C1–C3; Ea = 140 ± 2 kJ/mol, reaction energy +12 ± 2 kJ/mol

NN[C@@:1]12[CH2:2][C@@H:3]1[CH2:4]2 → NN[C:1]([CH:3]=[CH2:2])=[CH2:4] (rearrangement): broken C1–C2, C3–C4; Ea = 158 ± 2 kJ/mol, reaction energy -138 ± 2 kJ/mol

C1[C@@:3]2([NH:2][NH2:1])C[C@@H:4]12 → C1[C:3](=[NH:2])C[CH:4]1[NH2:1] (rearrangement): broken N1–N2, C3–C4; formed N1–C4; Ea = 195 ± 9 kJ/mol, reaction energy -215 ± 2 kJ/mol